Calculated barriers (gas phase, no zero-point energy; from a machine-learned potential)

O=C(CS)C(O)CF
→ O[C@@H](CF)[C@]1(O)CS1: activation energy 41 ± 1 kcal/mol
→ C=C(O)C(=O)CS.F: activation energy 63 ± 1 kcal/mol  (loss of hydrogen fluoride)
→ O/C(=C/S)C(O)CF: activation energy 68 ± 1 kcal/mol  ([1,3] hydrogen shift)
→ F.O=CCC(=O)CS: activation energy 68 ± 1 kcal/mol  (loss of hydrogen fluoride)
→ O=C(CS)C(F)CO: activation energy 70 ± 1 kcal/mol
→ O/C(CF)=C(/O)CS: activation energy 71 ± 1 kcal/mol  ([1,3] hydrogen shift)
→ O=C1CS1.OCCF: activation energy 74 ± 1 kcal/mol
→ O.O=C(/C=C\F)CS: activation energy 76 ± 1 kcal/mol  (loss of water)
→ C=S.O=CC(O)CF: activation energy 80 ± 2 kcal/mol
→ O=CCF.O=CCS: activation energy 103 ± 1 kcal/mol
→ CF.O=CC(=O)CS: activation energy 112 ± 1 kcal/mol  (loss of fluoromethane)

* * *

C[C@@H]1N[C@]1(C)[C@@H](S)Br
→ Br.C[C@@H]1N[C@]1(C)C=S: activation energy 31 ± 1 kcal/mol  (loss of hydrogen bromide)
→ C[C@@H]1N[C@]1(C)C=[SH+].[Br-]: activation energy 41 ± 1 kcal/mol  (dissociation)
→ C/C(=C\S)NC(C)Br: activation energy 46 ± 1 kcal/mol
→ C[C@@H]1N[C@@H](S)[C@]1(C)Br: activation energy 49 ± 1 kcal/mol
→ C=C([C@H](C)N)[C@@H](S)Br: activation energy 72 ± 1 kcal/mol